Isomers by computed energy, kJ/mol (gas phase, no zero-point energy; best shapes found; ±3 kJ/mol)

CC(F)(Cl)C/C(N)=C/N < C[C@H](F)[C@H](Cl)/C(N)=C/N < N/C=C(\N)CC(F)CCl
0, 7, 18